Ring closure (ring of 4), calculated (electronic energies, gas phase; closed-shell steps only)

reaction energy, barrier in kcal/mol
C=C=C(C(C)C)C(N)O → C=C1[NH2+]C(O)[C-]1C(C)C: +37.4 ± 0.6, 47.8 ± 0.6
CC(=O)/C=C\Cl → CC1=CC(Cl)O1: +22.6 ± 0.4, 57.0 ± 0.4
CS/C=C\C(=O)CCl → CSC1C=C(CCl)O1: +27.3 ± 0.6, 53.5 ± 0.6
C=CC(=O)CNC(C)=O → CC(=O)NCC1=CCO1: +29.6 ± 0.6, 57.1 ± 0.6
CO/C=C/C(C)=O → COC1C=C(C)O1: +25.5 ± 0.3, 39.5 ± 0.3